Substituent effects on [R]C(C)Cl with bromide (loss of chloride), computed (electronic energies, gas phase; relative to the pair in contact; products in contact; lowest routes found)

R = vinyl: C=CC(C)Cl.[Br-] → Br.C=CC=C.[Cl-]

| R | barrier (kcal/mol) | reaction energy (kcal/mol) |
|---|---|---|
| vinyl | 32.1 ± 0.5 | 25.8 ± 0.5 |
| isopropenyl | 33.4 ± 0.5 | 23.6 ± 0.5 |
| benzyl | 37.1 ± 0.8 | 29.0 ± 0.8 |
| H | 37.5 ± 0.3 | 32.6 ± 0.3 |
| phenyl | 37.6 ± 0.7 | 25.0 ± 0.7 |
| carboxymethyl | 37.7 ± 0.6 | 17.2 ± 0.7 |
| propargyl | 38.4 ± 0.5 | 29.2 ± 0.5 |
| cyanomethyl | 39.7 ± 0.6 | 31.0 ± 0.6 |
| 2-hydroxyethyl | 41.1 ± 0.5 | 34.3 ± 0.5 |
| hydroxymethyl | 43.1 ± 0.4 | 40.7 ± 0.5 |